Calculated reaction path (electronic energies, gas phase; ±0.6 kcal/mol)

CN1C=C([SiH3])CC1(C)N → C/N=C/C([SiH3])CC(C)=N

23
reactant, positions in Å
C -1.84 1.44 0.49
N -0.95 0.47 -0.12
C -1.01 -0.84 0.30
C 0.13 -1.54 0.10
Si 0.35 -3.33 0.42
C 1.09 -0.57 -0.57
C 0.49 0.81 -0.28
C 0.69 1.82 -1.39
N 1.10 1.33 0.93
H -1.80 2.38 -0.06
H -2.86 1.07 0.45
H -1.59 1.65 1.54
H -1.94 -1.22 0.71
H 1.46 -3.58 1.35
H -0.90 -3.86 1.01
H 0.65 -4.08 -0.83
H 2.11 -0.62 -0.19
H 1.12 -0.76 -1.64
H 0.26 2.79 -1.13
H 1.75 1.96 -1.57
H 0.21 1.46 -2.30
H 0.98 0.68 1.70
H 0.68 2.21 1.21

23
transition state, 43.7 kcal/mol above the reactant
C -2.86 0.87 -0.62
N -1.47 0.45 -0.56
C -1.23 -0.66 0.05
C 0.10 -1.16 0.26
Si 0.40 -2.89 0.73
C 1.11 -0.38 -0.57
C 1.31 0.96 0.11
C 1.85 2.13 -0.61
N 0.97 0.94 1.34
H -3.16 1.01 -1.66
H -3.55 0.16 -0.16
H -2.98 1.84 -0.12
H -2.06 -1.23 0.50
H 1.70 -3.01 1.43
H -0.68 -3.34 1.65
H 0.45 -3.88 -0.37
H 2.09 -0.87 -0.61
H 0.78 -0.19 -1.59
H 1.96 3.01 0.03
H 2.82 1.88 -1.05
H 1.16 2.35 -1.43
H 0.45 -0.10 1.45
H 1.01 1.76 1.92

23
product, 9.3 kcal/mol relative to the reactant
C -2.83 0.63 -0.80
N -1.45 0.23 -0.60
C -1.21 -0.58 0.35
C 0.16 -1.07 0.66
Si 0.31 -2.90 0.24
C 1.23 -0.25 -0.06
C 1.31 1.17 0.44
C 1.78 2.18 -0.56
N 1.00 1.42 1.65
H -3.12 0.40 -1.83
H -3.52 0.14 -0.11
H -2.90 1.71 -0.67
H -2.02 -0.96 0.98
H 1.61 -3.41 0.73
H -0.78 -3.67 0.88
H 0.24 -3.10 -1.22
H 2.22 -0.71 0.09
H 1.04 -0.24 -1.13
H 1.93 3.16 -0.11
H 2.72 1.85 -1.03
H 1.04 2.26 -1.36
H 0.30 -0.99 1.74
H 1.12 2.42 1.85

Bond lengths, start to saddle to product (Å; atoms in order): N2–C7 1.49, 2.91, 3.10; N9–H22 1.01, 1.16, 2.51; C4–H22 2.87, 1.63, 1.09


C#CCNC1CCO1 → C#CCNC=C.C=O (retro-[2+2] cycloaddition)

17
reactant, positions in Å
C 2.19 2.69 0.15
C 1.09 2.29 0.44
C -0.24 1.80 0.77
N -0.23 0.35 1.01
C -0.01 -0.41 -0.15
C -0.14 -1.93 -0.02
C -1.09 -1.83 -1.22
O -1.10 -0.39 -1.14
H 3.16 3.04 -0.10
H -0.58 2.29 1.69
H -0.93 2.08 -0.03
H -1.11 0.08 1.44
H 0.91 -0.07 -0.62
H 0.77 -2.51 -0.15
H -0.63 -2.22 0.91
H -0.66 -2.17 -2.16
H -2.09 -2.24 -1.10

17
transition state, 39.5 kcal/mol above the reactant
C 2.39 2.64 0.23
C 1.26 2.26 0.39
C -0.11 1.80 0.60
N -0.16 0.37 0.90
C 0.27 -0.51 0.04
C -0.22 -1.87 0.03
C -1.34 -1.63 -1.12
O -1.81 -0.38 -0.97
H 3.38 2.98 0.09
H -0.55 2.33 1.44
H -0.73 1.96 -0.28
H -0.94 0.06 1.46
H 0.97 -0.15 -0.70
H 0.53 -2.61 -0.25
H -0.72 -2.13 0.96
H -0.79 -1.81 -2.06
H -2.09 -2.44 -1.03

17
product, 9.9 kcal/mol relative to the reactant
C 2.51 2.49 -0.03
C 1.38 2.11 0.13
C 0.00 1.63 0.30
N -0.04 0.34 0.97
C 0.61 -0.72 0.37
C 0.26 -2.01 0.47
C -2.16 -1.09 -1.18
O -2.56 -0.19 -0.49
H 3.50 2.84 -0.16
H -0.54 2.34 0.91
H -0.48 1.60 -0.68
H -0.98 0.11 1.27
H 1.50 -0.44 -0.18
H 0.89 -2.77 0.03
H -0.60 -2.33 1.04
H -1.54 -0.91 -2.07
H -2.41 -2.14 -0.97

Bond lengths, start to saddle to product (Å; atoms in order): C5–O8 1.46, 2.32, 3.33; C6–C7 1.53, 1.63, 3.07